Calculated reactions, lowest barriers found (electronic energies, gas phase; relative to the pair in contact; products in contact; machine-learned potential)

{
 "reactant": "C=CCN=C=N.O=N[O-]",
 "reactions_kcal_mol": [
  {
   "product": "C=CCN=C=[N-].O=NO",
   "barrier": 1.9,
   "reaction_energy": 1.0,
   "error": 0.6,
   "type": "hydrogen transfer between molecules"
  },
  {
   "product": "[NH-]C1=NCC(CN=O)O1",
   "barrier": 52.9,
   "reaction_energy": -6.6,
   "error": 0.6
  },
  {
   "product": "C=CCON=O.N#C[NH-]",
   "barrier": 65.4,
   "reaction_energy": 14.1,
   "error": 2.1,
   "type": "substitution at carbon"
  }
 ]
}